Computed reactions and their energies (gas phase, no zero-point energy; relative to separate molecules; closed-shell steps only; from a machine-learned potential, ±2 kJ/mol)

product, reaction energy (kJ/mol)

**C=COC.CSC(=O)CP(C)C**
COCCO/C(=C\P(C)C)SC	46
COCCCSC(=O)CP(C)C	-79


**FC1=C(Cl)C=NCC1**
C=N/C=C(/Cl)C(=C)F	99
FC1CC=NC=C1Cl	-3
FC1=CCNC=C1Cl	18
FC1=C(Cl)[CH-][NH+]=CC1	106
F[C@]12CC=N[C@H]1[C@@H]2Cl	67